Loss of acetone: 10 computed examples (gas phase, no zero-point energy; products apart; closed-shell steps only)

barrier, reaction energy in kcal/mol
C=C(C)ON1NCC1C>>CC(C)=O.CC1CN=N1  10.5 ± 0.7  -28.0 ± 0.6
C=C(C)ON1NCC1C>>CC(C)=O.CC1=NNC1  20.3 ± 0.6  -29.2 ± 0.6
C=C(C)OC1(S)CC=C1C>>CC(C)=O.CC1=CCC1=S  28.0 ± 0.7  -6.4 ± 0.7
C#C/C(=C(\C)CC)C(C)(C)O>>C=C=C=C(C)CC.CC(C)=O  50.9 ± 0.5  15.2 ± 0.5
C=C(C)OC1(S)CC=C1C>>CC(C)=O.CC1=CC=C1S  57.5 ± 0.7  34.5 ± 0.7
CC(=O)C[C@@H]1C=C[C@@H](C(N)=O)C=C1>>CC(C)=O.NC(=O)c1ccccc1  64.2 ± 0.9  -13.0 ± 0.9
COC(C)(C)N(C)C>>CC(C)=O.CN(C)C  65.3 ± 0.6  -0.2 ± 0.6
C=CNC(C)(C)OC>>C=CNC.CC(C)=O  72.2 ± 0.6  3.1 ± 0.6
CC(C)(O)/C(O)=C1/CN1>>CC(C)=O.O/C=C1/CN1  76.2 ± 0.7  13.3 ± 0.6
C=C=C(O)CC(C)=O>>C=C=C=O.CC(C)=O  93.9 ± 0.4  19.0 ± 0.3